Loss of hydrogen sulfide, calculated barrier and reaction energy (electronic energies, gas phase; products apart; closed-shell steps only)

barrier, reaction energy in kcal/mol
- CC(C)CC(N)(S)S → CC(C)CC(=N)S.S: 38.7 ± 0.6, 8.6 ± 0.6
- FCC1CC/C1=N\C(=S)S → FCC1CC=C1N=C=S.S: 50.5 ± 0.8, 12.8 ± 0.7
- CC(C)CC(N)(S)S → CC(C)CC(N)=S.S: 33.4 ± 0.6, -2.5 ± 0.6
- COC(S)CSC → CO/C=C/SC.S: 56.1 ± 0.5, 18.2 ± 0.5
- C[C@H](Br)[C@@](C)(S)CBr → C=C(CBr)C(C)Br.S: 69.0 ± 2.1, 21.9 ± 0.6
- F[C@H]1CC[C@@H](S)C1 → FC1C=CCC1.S: 73.0 ± 2.1, 19.4 ± 0.5
- C=C(C)/C(N)=N/CN=C=CS → C#C/N=C\N=C(/N)C(=C)C.S: 64.4 ± 0.8, 20.4 ± 0.8
- P[C@]1(S)NC[C@@H]1S → PC1=NCC1S.S: 42.3 ± 0.5, 15.9 ± 0.5
- NC1=CCNC1CS → C=C1NCC=C1N.S: 77.1 ± 0.6, 11.9 ± 0.6
- CO[C@]1(C)[C@H](C)C[C@H]1S → CO[C@@]1(C)C=C[C@H]1C.S: 78.7 ± 0.7, 28.2 ± 0.6
- C=C=CC(N)S → C=C=CC=N.S: 38.8 ± 0.4, 13.2 ± 0.4
- P[C@]1(S)NC[C@@H]1S → P=C1NCC1S.S: 42.6 ± 0.5, 12.8 ± 0.5